Substituent effects on [R]C=O with methanol (addition), computed (electronic energies, gas phase; relative to separate molecules; lowest routes found)

R = cyano: CO.N#CC=O → COC(O)C#N

barrier, kcal/mol
CO.O=CCC(=O)O → COC(O)CC(=O)O: 27.9 ± 0.3
CO.N#CC=O → COC(O)C#N: 29.5 ± 0.4
CC(C)(C)C=O.CO → COC(O)C(C)(C)C: 30.5 ± 0.3
C#CCC=O.CO → C#CCC(O)OC: 30.9 ± 0.3
CO.O=Cc1ccncc1 → COC(O)c1ccncc1: 32.9 ± 0.7
CO.O=Cc1ccccc1 → COC(O)c1ccccc1: 33.2 ± 0.4
CO.O=Cc1cccs1 → COC(O)c1cccs1: 33.7 ± 0.6
C=CC=O.CO → C=CC(O)OC: 34.3 ± 0.3
CN(C)C=O.CO → COC(O)N(C)C: 35.2 ± 0.5